Reactions found by calculation (electronic energies, gas phase; products apart; closed-shell steps only; machine-learned potential)

CC[SiH:2](/C=C\[CH3:1])[CH3:3]>>CC/[SiH:2]=C/C=[CH2:1].[CH4:3]
broken C1–H4, Si2–C3; formed C3–H4
barrier 78 ± 1 kcal/mol, reaction energy 46 ± 1 kcal/mol

C[SiH:2](/C=C\[CH3:1])[CH2:3]C>>C/[SiH:2]=C\C=[CH2:1].C[CH3:3]
broken C1–H4, Si2–C3; formed C3–H4
barrier 85 ± 1 kcal/mol, reaction energy 45 ± 1 kcal/mol

C[SiH](C[CH3:3])/[CH:2]=[CH:1]\C>>C[Si@@H]1C[CH2:3][C@@H:1](C)[CH2:2]1
broken C3–H4; formed C1–C3, C2–H4
barrier 96 ± 1 kcal/mol, reaction energy -16 ± 1 kcal/mol

---

O=NSC(F)(Cl)S[N:1]1[O:2][CH2:3][S:4]1>>O=NSC(F)(Cl)S[N:1]=[S:4].[O:2]=[CH2:3]
broken N1–O2, C3–S4
barrier 16 ± 2 kcal/mol, reaction energy -21 ± 2 kcal/mol

O=[N:1][S:2][C:3](F)(Cl)[S:4]N1OCS1>>F[C:3](Cl)=[S:2].O=[N:1][S:4]N1OCS1
broken N1–S2, C3–S4; formed N1–S4
barrier 31 ± 1 kcal/mol, reaction energy 11 ± 1 kcal/mol